Ring closure (ring of 4), calculated (gas phase, electronic energies; closed-shell steps only; machine-learned potential)

barrier in kJ/mol
C=C=C(C=C)OCO | C=C1CC=C1OCO | 157 ± 1
C=CC1=C(F)CC1 | FC12CC=C1CC2 | 274 ± 2
C=C(S)C(=N)C(C)Cl | CC(Cl)C1=C(S)CN1 | 223 ± 2
C=CC(=C)C(=O)CC=S | O=C(CC=S)C1=CCC1 | 172 ± 3
C=C(C)/N=C(/C)C(=C)C | C=C(C)C1(C)CC(C)=N1 | 154 ± 3
C=CC1=C(CC)SCO1 | CCC12CC=C1OCS2 | 206 ± 3
C=N/C=C(/O)N=O | C=NC1ON=C1O | 176 ± 9
C=C(SC)C(=O)C(C)C | CSC1=C(C(C)C)OC1 | 213 ± 3
O=C=NC1=CNCCC1=O | O=C1CCNC2C(=O)N=C12 | 242 ± 3
CC=C=C(/C=C\F)C(C)N | C/C=C1\[NH2+]C(C)[C-]1/C=C\F | 199 ± 3
C=C(/C=C/C(C)C)SCC | CCSC1=CC(C(C)C)C1 | 178 ± 3
CBCCN | C[BH-]1CC[NH2+]1 | 22 ± 1